Isomers, calculated energies in kcal/mol (electronic energies, gas phase; best shapes found; from a machine-learned potential, ±0.6 kcal/mol)

C=CC1=CN=CCC1Br  0
C=C=C1C=NCCC1Br  15
C#CC1=CNCCC1Br  15